Isomers by computed energy, kcal/mol (gas phase, no zero-point energy; best shapes found; ±0.6 kcal/mol)

| isomer | energy |
|---|---|
| S=C[C@H]1CN=C(Br)[C@H]1Cl | 0 |
| ClC1SC=CCN=C1Br | 6 |
| S=C=CC/N=C(\Br)CCl | 16 |
| S=CC/C=N/C(Br)=C/Cl | 17 |
| Cl/C=C/N1C=C[CH-][S+]1Br | 18 |
| Cl/C=C(\Br)N1CC=CS1 | 22 |

---

| isomer | energy |
|---|---|
| CC/C=C/C(=O)NO | 0 |
| O=C(CC1CC1)NO | 9 |
| O/N=C(/O)CC1CC1 | 15 |
| ON/C(O)=C/C1CC1 | 31 |

---

| isomer | energy |
|---|---|
| CC[C@H]1NO[C@@](C)(N)[C@H]1C | 0 |
| CC[C@@H](NO)[C@H](C)C(C)=N | 10 |
| CCC(NO)/C(C)=C(/C)N | 12 |
| C=C[C@@H](CC)NO[C@@H](C)N | 20 |

---

| isomer | energy |
|---|---|
| CC[C@]1(C)C=C(C)O[C@H]1C | 0 |
| C=C1C[C@](C)(CC)[C@@H](C)O1 | 1 |
| C=C(C)O/C(C)=C(\C)CC | 18 |

---

| isomer | energy |
|---|---|
| CB(O[C@H](N)O)[C@@H](N)F | 0 |
| C[B-](F)(C=[NH2+])OCNO | 31 |
| CB(OCNO)C(N)F | 43 |
| CB(ONCO)C(N)F | 46 |

---

| isomer | energy |
|---|---|
| CC1=CSNCC1=O | 0 |
| CC(C=S)C(=O)C=N | 13 |
| CC1=CSNC=C1O | 14 |
| CC1(C=S)NCC1=O | 20 |
| CC1=C[NH+]([S-])CC1=O | 21 |
| CC1=CSN2CC12O | 25 |

---

| isomer | energy |
|---|---|
| CC1=C(C)OCC1 | 0 |
| C=C1OCCC1C | 2 |
| CC1=CCOCC1 | 4 |
| C=C=C(C)CCO | 28 |

---

| isomer | energy |
|---|---|
| O=C(CCc1ccccc1)NO | 0 |
| O/N=C(/O)CCc1ccccc1 | 7 |
| [O-]/C(=C\Cc1ccccc1)[NH2+]O | 37 |

---

| isomer | energy |
|---|---|
| CC1=CC1C=S | 0 |
| CC1=CC/1=C\S | 6 |
| CC1=CC12CS2 | 6 |
| C=C1C=C1CS | 10 |
| CC1=C=C1CS | 23 |
| [CH2-]/[S+]=C1C=C/1C | 47 |

---

| isomer | energy |
|---|---|
| CN/N=C(\O)CC(=O)O | 0 |
| CNN/C(O)=C\C(=O)O | 2 |
| CNN1C(=O)CC1(O)O | 16 |